Calculated reaction energies (gas phase, electronic energies; reactants and products apart; machine-learned potential, ±0.03 eV)

[N+](=[NH:3])=[N-:4].[SiH3][C:2]1=[CH:1]CC1 → [SiH3][C@@:2]12CC[C@@H:1]1[NH:3]N=[N:4]2 ([3+2] cycloaddition): formed C1–N3, C2–N4; ΔE -1.19 eV

[N+](=[NH:3])=[N-:4].[SiH3][C:2]1=[CH:1]CC1 → [SiH3][C@@H:2]1CC[C@H:1]1[N:4]=[N+]=[N-:3] (addition): broken N3–H5; formed C1–N4, C2–H5; ΔE -0.96 eV

C1=C([SiH3:1])CC1.[N-]=[N+:3]=[NH:2] → C1=C([SiH2:1][NH2:2])CC1.N#[N:3] (exchange): broken Si1–H4, N2–N3; formed Si1–N2, H4–N2; ΔE -4.02 eV

* * *

CC/C(C#N)=N/[CH2:1][N:2]=O → CC/C(C#N)=N/[CH:1]=[NH+:2]\[O-] ([1,2] hydrogen shift): broken C1–H3; formed N2–H3; ΔE -0.26 eV

CC/[C:1](=N/[CH2:4]N=[O:5])[C:2]#[N:3] → CC[c:1]1n[cH:4]n[o:5]1.[C-:2]#[NH+:3] (fragmentation): broken C1–C2, C4–H6; formed C1–O5, N3–H6; ΔE -0.75 eV

CC/C(C#[N:1])=N/[CH2:2]N=O → CCC(=C=[NH:1])/N=[CH:2]/N=O ([1,5] hydrogen shift): broken C2–H3; formed N1–H3; ΔE +1.07 eV

CC/C(C#N)=N/[CH2:1]N=[O:2] → CC/C(C#N)=N/[CH:1]=N/[OH:2] ([1,3] hydrogen shift): broken C1–H3; formed O2–H3; ΔE -0.70 eV

C[CH2:1]/C(C#N)=[N:2]/CN=O → C/[CH:1]=C(\C#N)[NH:2]CN=O ([1,3] hydrogen shift): broken C1–H3; formed N2–H3; ΔE -0.01 eV

* * *

O=[N+]([OH:3])[O-:4].O[B:1](C1=CCC1)[OH:2] → [O-][N+](=[O:3])[O:4][B-:1](O)(C1=CCC1)[OH2+:2] (addition): broken O3–H5; formed B1–O4, O2–H5; ΔE 0.00 eV

OB(O)[C:2]1=[CH:1]CC1.O[N+](=[O:3])[O-:4] → OB(O)[C@@:2]12CC[C@@H:1]1[O:3]N(O)[O:4]2 ([3+2] cycloaddition): formed C1–O3, C2–O4; ΔE -0.78 eV